Isomers by computed energy, kcal/mol (gas phase, no zero-point energy; best shapes found; machine-learned potential, ±0.6 kcal/mol)

C=C1OCC=C(C)S1  0.0
C=CO/C=C\C(C)=S  13.2
C=C1OCC1C(C)=S  16.0